Calculated reactions, lowest barriers found (electronic energies, gas phase; relative to the pair in contact; products in contact; closed-shell steps only)

Reactions of C=[N+]([O-])[O-].N#CCC(F)F

| product | barrier (kJ/mol) | reaction energy (kJ/mol) |
|---|---|---|
| C=[N+]([O-])OCC(F)F.[C-]#N | 238 ± 3 | 131 ± 3 |
| N=C(O)CC(F)F.[C-]#[N+][O-] | 324 ± 3 | -86 ± 3 |

Reactions of O.[OH+]=C1C=CCO1

| product | barrier (kJ/mol) | reaction energy (kJ/mol) |
|---|---|---|
| C=CC([OH2+])C(=O)O | 194 ± 1 | 92 ± 1 |
| O[C@H]1[C@H]2C[OH+][C@@]12O | 343 ± 1 | 271 ± 1 |

Reactions of CC=C1C=CC(=[O+]C)C=C1.O

| product | barrier (kJ/mol) | reaction energy (kJ/mol) |
|---|---|---|
| C/C=C1\C=C[C@H](OC)[C@@H](O)[CH+]1 | 400 ± 9 | 196 ± 2 |